Easiest reactions found, calculated (electronic energies, gas phase; reactants and products apart; machine-learned potential, ±0.7 kcal/mol)

reaction, barrier, reaction energy (kcal/mol)
C=CC(=C)OC.CC(=O)Cl>>COC1=CCOC(C)(Cl)C1  26.1  -19.1
C=CC(=C)OC.CC(=O)Cl>>COC1=CCC(C)(Cl)OC1  33.9  -18.2
C=CC(=C)OC.CC(=O)Cl>>C=C(OC)C(Cl)CC(C)=O  38.2  -16.0
C=CC(=C)OC.CC(=O)Cl>>C=C=C(CC(C)(O)Cl)OC  42.0  +8.5
C=CC(=C)OC.CC(=O)Cl>>C=C(Cl)OC(C)C(=C)OC  44.4  +5.9
C=CC(=C)OC.CC(=O)Cl>>C=C=O.C=CC(C)(Cl)OC  44.5  +13.3
C=CC(=C)OC.CC(=O)Cl>>C=C=C(COC(C)Cl)OC  64.7  +20.4
C=[N+](C)[O-].O=C(Cl)COc1ccccc1>>C=NC.O=C(COc1ccccc1)OCl  34.6  +4.1
CC(=O)OCC(=O)Cl.O=CO>>CC(=O)OCC(O)(Cl)OC=O  16.5  -1.4
CC(=O)OCC(=O)Cl.O=CO>>CC(=O)OCC(=O)OC=O.Cl  36.6  +5.3
CC(=O)OCC(=O)Cl.O=CO>>C=C(OCC(=O)Cl)OC(O)O  43.9  +29.3
CC(=O)OCC(=O)Cl.O=CO>>CC(=O)O/C=C(\Cl)OC(O)O  45.0  +21.4